Calculated reaction energies (gas phase, electronic energies; products apart; ±0.5 kcal/mol)

Reactions of COC(O)C#CCCO
- CO.O=CC#CCCO: reaction energy +13 kcal/mol
- C=C=CC(O)OC.C=O: reaction energy +20 kcal/mol
- C=O.OC=C=CCCO: reaction energy +16 kcal/mol
- C#CCCO.COC=O: reaction energy -1 kcal/mol
- COC=C=C(O)CCO: reaction energy 0 kcal/mol
- C=CC#CC(O)OC.O: reaction energy +12 kcal/mol
- COC(O)/C=C1\CCO1: reaction energy -7 kcal/mol

* * *

Reactions of CSC/C=C(/C)O
- C=CC(C)=O.CS: reaction energy +16 kcal/mol
- C=CC(C)O.C=S: reaction energy +35 kcal/mol
- CSCCC(C)=O: reaction energy -7 kcal/mol
- C=C=CCSC.O: reaction energy +33 kcal/mol
- CC1(O)CCSC1: reaction energy -15 kcal/mol